Loss of hydrogen cyanide, calculated reaction energy and barrier (gas phase, no zero-point energy; products apart; closed-shell steps only)

reaction energy, barrier in kJ/mol
- N=CSN=C=O → C#N.O=CN=S: 198 ± 9, 278 ± 9
- C#CC(C)(CO)N=C → C#N.C=C=C(C)CO: 6 ± 2, 184 ± 2
- C[C@@H](Br)[C@@](C)(Cl)C=N → C#N.C[C@@H](Cl)[C@@H](C)Br: 34 ± 2, 416 ± 3
- CC#C[C@@](N)(C=N)[C@H](C)CF → C#N.CC#C[C@H](N)[C@H](C)CF: 41 ± 3, 408 ± 9